Substitution at carbon, calculated (gas phase, electronic energies; relative to the pair in contact; products in contact; closed-shell steps only)

(barrier, reaction energy; kcal/mol)
CC/C=C/C(=O)OC.[Br-] | CBr.CC/C=C/C(=O)[O-] | 66 ± 1 | 15 ± 1
C/C=C/C(=O)OC.C=C[O-] | C/C=C/C(=O)[O-].C=COC | 58 ± 1 | -13 ± 1
C/C=C/C(=O)OC.[Cl-] | CCl.[CH-]=CC(=O)OC | 75 ± 1 | 72 ± 1
C#C/C=C/C(=O)OC.C[S-] | C#C/C=C/C(=O)[O-].CSC | 53 ± 1 | -22 ± 1
COC(=O)/C=C/S.[Cl-] | CO[C-]=O.S/C=C\Cl | 96 ± 1 | 74 ± 1
COC(=O)/C=C/CN.[C-]#N | CC#N.NC/C=C/C(=O)[O-] | 64 ± 1 | -28 ± 1
COC(=O)/C=C/CC#N.[Cl-] | CO[C-]=O.N#CC/C=C\Cl | 88 ± 1 | 67 ± 1
C=CC(=O)OC.[N-]=[N+]=[N-] | C=CC(=O)[O-].CN=[N+]=[N-] | 61 ± 1 | -3 ± 1
C=CC(=O)OC.[Cl-] | C=CCl.CO[C-]=O | 81 ± 1 | 64 ± 1
COC(=O)/C=C/c1ccc(Cl)cc1.C[O-] | COC(=O)/C=C/c1ccc(OC)cc1.[Cl-] | 11 ± 1 | -52 ± 1
CC/C=C/C(=O)OC.[Cl-] | CCCl.[CH-]=CC(=O)OC | 78 ± 1 | 70 ± 1
C=C[O-].COC(=O)/C=C\C#N | C=COC.N#C/C=C\C(=O)[O-] | 19 ± 1 | -14 ± 1
COC(=O)/C=C/CCO.[F-] | OCCF.[CH-]=CC(=O)OC | 73 ± 1 | 63 ± 1
CC(=O)[O-].COC(=O)/C=C\F | CC(=O)O/C=C/F.CO[C-]=O | 90 ± 1 | 56 ± 1
COC(=O)/C=C/P(C)C.[Cl-] | CCl.CO/C([O-])=C\C=P\C | 78 ± 2 | 32 ± 1